Isomers by computed energy, kcal/mol (electronic energies, gas phase; best shapes found)

CP(C)C(C=O)CS(C)(=O)=O  0.0
CP(C)/C(=C\O)CS(C)(=O)=O  4.1 ± 0.8
C=S1(=O)CC(P(C)C)C(O)O1  40.1 ± 0.8
CP(C)C(C=O)C=S(C)(=O)O  41.9 ± 0.8
CP(C)C1C=S(C)(=O)OC1O  43.8 ± 0.8
C=S(=O)(O)CC(C=O)P(C)C  45.9 ± 0.8

---

CC/C=C/CCC=O  0.0
CCC/C=C/CC=O  0.7 ± 0.3
CC[C@H]1CC[C@H]1C=O  3.9 ± 0.3
O=CCCC1CCC1  5.1 ± 0.3
O/C=C\CC1CCC1  13.4 ± 0.3
O/C=C/CC1CCC1  13.7 ± 0.3
OCCCC1C=CC1  21.6 ± 0.3